Computed reactions, easiest found (electronic energies, gas phase; relative to separate molecules; machine-learned potential, ±4 kJ/mol)

reaction, barrier, reaction energy (kJ/mol)
C/C=C/C(N)P.CC(C=O)C=O >> CC[C@H](O/C=C(/C)C=O)[C@H](N)P  130  -62